Easiest reactions found, calculated (electronic energies, gas phase; products apart)

CC(F)(CN)S/C=C\O
→ C/C(F)=C/N.OCC=S: Ea = 54.5 ± 0.6 kcal/mol, ΔE = 24.7 ± 0.6 kcal/mol
→ C=C(F)CN.OCC=S: Ea = 54.5 ± 0.6 kcal/mol, ΔE = 29.8 ± 0.6 kcal/mol
→ C/C(F)=C\N.OCC=S: Ea = 54.8 ± 0.6 kcal/mol, ΔE = 27.9 ± 0.6 kcal/mol
→ CC(F)(CN)SCC=O: Ea = 69.1 ± 0.7 kcal/mol, ΔE = -2.7 ± 0.6 kcal/mol
→ C=C(F)CN.O/C=C\S: Ea = 69.4 ± 0.6 kcal/mol, ΔE = 25.5 ± 0.6 kcal/mol

---

CC1(C)C=CC1(C)O
→ CC(C)=C/C=C(\C)O: Ea = 29.9 ± 0.3 kcal/mol, ΔE = -14.8 ± 0.3 kcal/mol
→ C=CC(C)(C)C(C)=O: Ea = 71.4 ± 0.3 kcal/mol, ΔE = -18.4 ± 0.3 kcal/mol
→ CC1(C)C[C@@H]2O[C@@]21C: Ea = 73.1 ± 0.3 kcal/mol, ΔE = 7.4 ± 0.3 kcal/mol

---

C=C1OCC(O)C1=O
→ C=C1OC[C@@H]2O[C@]12O: Ea = 53.7 ± 0.3 kcal/mol, ΔE = 20.3 ± 0.3 kcal/mol
→ CC(=C=O)OCC=O: Ea = 67.9 ± 0.3 kcal/mol, ΔE = 27.3 ± 0.3 kcal/mol
→ C[C@@]12OC[C@@H](O1)C2=O: Ea = 69.4 ± 0.3 kcal/mol, ΔE = 18.7 ± 0.4 kcal/mol
→ O=C1[C@@H]2C[C@@]1(O)CO2: Ea = 72.7 ± 0.4 kcal/mol, ΔE = 20.4 ± 0.3 kcal/mol
→ C=C1OCC(O)=C1O: Ea = 72.8 ± 0.3 kcal/mol, ΔE = 4.9 ± 0.3 kcal/mol
→ C=C1OC=CC1=O.O: Ea = 76.2 ± 0.3 kcal/mol, ΔE = 3.4 ± 0.3 kcal/mol
→ C=C1[OH+]CC(O)=C1[O-]: Ea = 78.0 ± 0.3 kcal/mol, ΔE = 67.7 ± 0.4 kcal/mol
→ OC1COC2=C1OC2: Ea = 82.5 ± 0.3 kcal/mol, ΔE = 59.2 ± 0.3 kcal/mol
→ C=C(OC)C(=O)C=O: Ea = 96.9 ± 0.3 kcal/mol, ΔE = 15.2 ± 0.3 kcal/mol